Computed reactions and barriers (gas phase, electronic energies; products apart, ions in contact; closed-shell steps only)

CC(/C=N\C(C)=[C:2]1NN1)=[NH:1]>>CC1=CN=C(C)[C:2]2(NN2)[NH:1]1
formed N1–C2
Ea = 14.6 ± 0.7 kcal/mol   reaction energy -36.0 ± 0.7 kcal/mol

CC(/N=[CH:3]\[C:1](C)=[NH:2])=[C:4]1NN1>>CC1=N[C@H:3]2[C@:1](C)([NH:2]2)[C:4]12NN2
formed C1–C4, N2–C3
Ea = 28.8 ± 0.7 kcal/mol   reaction energy -18.2 ± 0.7 kcal/mol

CC(=N)/[CH:1]=N\C(C)=[C:2]1NN1>>CC(=N)[CH:1]1N=C(C)[C:2]12NN2
formed C1–C2
Ea = 29.7 ± 0.7 kcal/mol   reaction energy -12.6 ± 0.7 kcal/mol

CC(=N)/C=N\C(C)=C1[NH:1][NH:2]1>>CC(=N)/C=N\C(C)=C1\[N-:1][NH2+:2]1
broken N1–H3; formed N2–H3
Ea = 44.0 ± 0.7 kcal/mol   reaction energy 15.7 ± 0.7 kcal/mol

---

C[S:1][CH:2](C)N[C:3](C)=C=O>>C[C@H:2]1N[C@:3]1(C)C#[O+].C[S-:1]
broken S1–C2; formed C2–C3
Ea = 73.7 ± 2.1 kcal/mol   reaction energy 59.3 ± 2.1 kcal/mol

---

CC(CBr)C([S:3][O:2][CH3:1])=[C:4]=O>>CC(CBr)C(=[S:3])[CH:4]=O.[CH2:1]=[O:2]
broken C1–H5, O2–S3; formed C4–H5
Ea = 43.5 ± 0.7 kcal/mol   reaction energy 6.3 ± 0.7 kcal/mol

CC(CBr)C([S:2][O:1]C)=[C:3]=O>>CC(CBr)C(=[S:2])[C:3](=O)[O:1]C
broken O1–S2; formed O1–C3
Ea = 45.5 ± 2.1 kcal/mol   reaction energy -24.8 ± 0.7 kcal/mol

COS[C:1](C(C)[CH2:3]Br)=[C:2]=O>>COS[C@:1]1([CH:2]=O)[C@@H](C)[C@H:3]1Br
broken C3–H4; formed C1–C3, C2–H4
Ea = 62.7 ± 0.7 kcal/mol   reaction energy 16.1 ± 0.7 kcal/mol

COS[C:1](=C=[O:2])[CH:3](CBr)[CH3:4]>>BrC[CH:3]=[CH2:4].COS[C:1]#C[OH:2]
broken C1–C3, C4–H5; formed O2–H5
Ea = 73.0 ± 0.7 kcal/mol   reaction energy 63.5 ± 0.7 kcal/mol

COS[C:1](=C=[O:2])[CH:3](C)[CH2:4]Br>>C/[CH:3]=[CH:4]\Br.COS[C:1]#C[OH:2]
broken C1–C3, C4–H5; formed O2–H5
Ea = 74.4 ± 0.7 kcal/mol   reaction energy 62.6 ± 0.7 kcal/mol

COSC(=[C:1]=O)[CH:2](CBr)[CH3:3]>>COS/C([C:1](=O)[CH3:3])=[CH:2]\CBr
broken C2–C3; formed C1–C3
Ea = 82.2 ± 0.7 kcal/mol   reaction energy -0.1 ± 0.7 kcal/mol

---

CC(C[CH:2]=[CH2:1])O[CH2:3]C#[N:4]>>C[C@H]1C[C@@H:2]([CH3:1])[N:4]=C=[CH:3]O1
broken C3–H5; formed C1–H5, C2–N4
Ea = 62.0 ± 0.7 kcal/mol   reaction energy 25.9 ± 0.6 kcal/mol

C=CC[CH:1](C)[O:2][CH2:3]C#[N:4]>>C(=[CH2:3])=[NH:4].C=CC[C:1](C)=[O:2]
broken C1–H5, O2–C3; formed N4–H5
Ea = 62.2 ± 0.6 kcal/mol   reaction energy 22.2 ± 0.6 kcal/mol

CC(C[CH:2]=[CH2:1])O[CH2:3]C#N>>C[C@H]1C[C@H:2]([CH3:1])[C@@H:3](C#N)O1
broken C3–H4; formed C1–H4, C2–C3
Ea = 65.4 ± 2.1 kcal/mol   reaction energy -22.8 ± 0.6 kcal/mol

C=C[CH2:1][CH:2](C)[O:3]CC#N>>C=C/[CH:1]=[CH:2]/C.N#CC[OH:3]
broken C1–H4, C2–O3; formed O3–H4
Ea = 66.7 ± 0.6 kcal/mol   reaction energy 13.1 ± 0.6 kcal/mol

C=CC[CH:1]([CH3:2])[O:3]CC#N>>C=CC[CH:1]=[CH2:2].N#CC[OH:3]
broken C1–O3, C2–H4; formed O3–H4
Ea = 67.0 ± 0.6 kcal/mol   reaction energy 19.7 ± 0.6 kcal/mol

CC(C[CH:2]=[CH2:1])OC[C:3]#[N:4]>>C[C@@H]1C[C@@H:2]2[CH2:1][C:3](=[N:4]2)CO1
formed C1–C3, C2–N4
Ea = 68.0 ± 2.1 kcal/mol   reaction energy 27.4 ± 0.6 kcal/mol